Calculated reactions, lowest barriers found (gas phase, no zero-point energy; reactants and products apart; closed-shell steps only; from a machine-learned potential)

C[C@H]1NOCC[C@]1(Br)CO
* C[C@@H](N)[C@@](Br)(CO)CC=O, ΔE -124 ± 3 kJ/mol, barrier 261 ± 9 kJ/mol

---

C/C(S)=C1\CC(C)N(C)CO1
* C=CC/C(OCNC)=C(\C)S, ΔE +84 ± 3 kJ/mol, barrier 293 ± 3 kJ/mol
* C=CN(C)COC(=C)C(C)S, ΔE +73 ± 3 kJ/mol, barrier 296 ± 3 kJ/mol
* CC(=S)[C@H]1C[C@@H](C)N(C)CO1, ΔE -2 ± 3 kJ/mol, barrier 326 ± 3 kJ/mol
* CC(=S)[C@H]1C[C@H](C)N(C)CO1, ΔE +17 ± 3 kJ/mol, barrier 351 ± 3 kJ/mol
* CC(S)=C=CC(C)N(C)CO, ΔE +114 ± 3 kJ/mol, barrier 365 ± 3 kJ/mol

---

BOC1(C)CN1.COc1cn(Br)s[nH]o1
* C.CC1(OBOc2cn(Br)s[nH]o2)CN1, ΔE -197 ± 4 kJ/mol, barrier 245 ± 5 kJ/mol

---

C=C(CC)NN(C)C
* C=NC.CCC(C)=N, ΔE -37 ± 2 kJ/mol, barrier 192 ± 3 kJ/mol
* C=C=NN(C)C.CC, ΔE +114 ± 2 kJ/mol, barrier 461 ± 2 kJ/mol